Calculated relative energies of isomers, eV (gas phase, no zero-point energy; best shapes found; ±0.03 eV)

CC1(F)CCCCC1=S < C=C1S[C@@H](C)C[C@@]1(C)F < C[C@@H]1CC(=S)[C@@](C)(F)C1 ≈ C=C1SCCCC1(C)F < C[C@@H]1CC(=S)[C@](C)(F)C1 < C=CCC(C)(F)C(C)=S < C=CCC(C)(F)C(=C)S < C=CCC/C(S)=C(/C)F
0.00, 0.12, 0.15, 0.15, 0.16, 0.87, 1.09, 1.13